Calculated reactions and barriers (gas phase, no zero-point energy; from a machine-learned potential, ±1 kcal/mol)

Fc1ccc(NC(=[S:1])[NH:2][CH2:3]C=[CH2:4])cc1 → Fc1ccc(NC([S:1][CH2:4]C=[CH2:3])=[NH:2])cc1 ([3,3] sigmatropic shift): broken N2-C3; formed S1-C4; Ea = 42 kcal/mol; reaction energy +7 kcal/mol

Fc1ccc(NC(=[S:1])[NH:2]C[CH:3]=[CH2:4])cc1 → Fc1ccc(NC2=[N:2]C[CH:3]([CH3:4])[S:1]2)cc1 (rearrangement): broken N2-H5; formed S1-C3, C4-H5; Ea = 65 kcal/mol; reaction energy -13 kcal/mol

C=CC[NH:1]C(=S)Nc1ccc(F)[cH:3][cH:2]1 → C=CC[N:1]1C(=S)NC2=CC=C(F)[CH2:3][CH:2]21 (rearrangement): broken N1-H4; formed N1-C2, C3-H4; Ea = 90 kcal/mol; reaction energy +12 kcal/mol